Isomers by computed energy, eV (gas phase, no zero-point energy; best shapes found; ±0.014 eV)

C=CC(=C)OC(C)=O  0.00
C=COCC(=O)C=C  1.04
C=C=C1COC(C)O1  1.40
C=C=C=COC(C)O  2.00
C=C=C(O)COC=C  2.05
C=C=C(CO)OC=C  2.13